Lowest calculated barriers found (electronic energies, gas phase; relative to separate molecules)

Start: C1S[C@@H]2CO[C@H]12.C[B-]1(C#[O+])CP1

| product | reaction energy (kcal/mol) | barrier (kcal/mol) | kind |
|---|---|---|---|
| CB1CPC[C@H]2SC[C@H]2OC1=O | -50 ± 1 | 44 ± 2 |  |